Isomers by computed energy, kcal/mol (electronic energies, gas phase; best shapes found)

isomer,energy
CCC(=O)OCCO,0.0
CCC1(O)OCCO1,7.8 ± 0.3
C/C=C(/O)OCCO,29.1 ± 0.3

isomer,energy
C=NC(Cl)CCO,0.0
CN1OCCC1Cl,22.6 ± 0.5
C=CC(Cl)N(C)O,33.4 ± 0.5

isomer,energy
C[C@]12CN[C@H](CO1)[C@H]2C=N,0.0
C=C1CN[C@H](CO)[C@H]1C=N,7.3 ± 0.7
C[C@]12CN[C@H](CO)[C@H]1C=N2,8.8 ± 0.7
C=C(CC=N)C/N=C/CO,17.9 ± 0.7
C/C(=C\C=N)C/N=C\CO,21.1 ± 0.7

isomer,energy
CSc1ccc(S)o1,0.0
CSC(=O)/C=C\C=S,3.4 ± 0.6
S[C@H]1C=C[C@]2(CS2)O1,13.2 ± 0.6

isomer,energy
CC1([SiH3])CCN(C=N)C1,0.0
CCC1([SiH3])CN=CNC1,0.5 ± 0.6
[SiH3]C12CCN(CNC1)C2,5.1 ± 0.6
C=NCC1([SiH3])CCNC1,17.6 ± 0.6
C=NCN1CCC([SiH3])C1,20.5 ± 0.6

isomer,energy
CC/C=C/CC(=O)OCN,0.0
C=CC(C)CC(=O)OCN,0.0
NCOC(=O)CC1CCC1,2.8 ± 0.7